Isomers by computed energy, kcal/mol (gas phase, no zero-point energy; best shapes found; from a machine-learned potential, ±0.6 kcal/mol)

C/N=C/C(O)CCO  0
C/N=C/OCCCO  1
CN[C@@H]1O[C@H]1CCO  15

CC1=NS[C@@H]2N[C@H]1CC2=N  0
CC1=NSCNC1CC#N  1
CC(=N)C1N=CC(C)=NS1  8
C=C1NS[C@@H]2N[C@H]1CC2=N  17

CC1CO[Si](C)(C)C1  0
C=C(C)C[Si](C)(C)O  2
CC(C=O)C[SiH](C)C  38
C=[Si](C)CC(C)CO  67

CC1CPSCC1=O  0
C=PSCC(=O)CC  19
C/C=C1\CSPCO1  25
C=PSC/C(O)=C\C  30
C=C(CC)OCP=S  31
CC=C=CSPCO  50

CCP1CCO1  0
C/C=P/CCO  13
C/C=P\CCO  14
CC/P=C/CO  15

CCC(C)c1ccco1  0
C=C=CC(=O)C(C)CC  26
CCC(C)C=C=CC=O  30
C[C@@H]1[C@@H](C)C12C=CCO2  30
CCC(C)C#CCC=O  33
CCC(C)=C=C/C=C\O  34

CN/N=C(/C)C(O)O  0
C=C(NNC)C(O)O  10
C[N-]/[NH+]=C(\C)C(O)O  20
CNN[C@@]1(C)O[C@@H]1O  22

CCC(C)C(N)=O  0
CCC(C)C(=N)O  11
CC/C(C)=C(\N)O  24

CN1CCC/C1=C/Cl  0
C=[N+]1CCC[C-]1CCl  22
C[N+]1=CCC[C-]1CCl  24

CC(ON)C(N)=O  0
CC(ON)C(=N)O  11
C[C@@H]1ON[C@@]1(N)O  23